Computed reactions, easiest found (gas phase, no zero-point energy; relative to separate molecules; products apart, ions in contact)

**OCOC=C=NC(F)Cl**

| product | reaction energy (kcal/mol) | barrier (kcal/mol) |
|---|---|---|
| C=O.O=C/C=N/C(F)Cl | -6.1 ± 0.6 | 37.8 ± 0.7 |
| C=O.O=C/C=N\C(F)Cl | -0.4 ± 0.6 | 40.8 ± 0.6 |
| FC(Cl)NC1=COCO1 | -20.5 ± 0.6 | 48.0 ± 0.6 |
| C#CNC(F)Cl.O=CO | -5.1 ± 0.6 | 50.1 ± 0.7 |
| C=O.OC=C=NC(F)Cl | 17.8 ± 0.6 | 50.9 ± 0.6 |
| Cl.OCOC#C/N=C/F | 24.1 ± 0.6 | 55.3 ± 0.7 |


**C=C(SCO)C(C)C**

| product | reaction energy (kcal/mol) | barrier (kcal/mol) |
|---|---|---|
| C=O.CC(=S)C(C)C | 14.6 ± 0.6 | 34.8 ± 0.6 |
| C=C(S)C(C)C.C=O | 19.0 ± 0.6 | 52.8 ± 0.6 |
| CC(C)C1COCS1 | -8.8 ± 0.6 | 69.4 ± 0.6 |


**C/C=C(\F)N=O.CC([SiH3])(P)S**

| product | reaction energy (kcal/mol) | barrier (kcal/mol) |
|---|---|---|
| C/C=C(\F)[NH+]=O.CC([SiH3])(P)[S-] | 14.6 ± 0.8 | 25.0 ± 2.1 |
| C[C@@H]([SiH2][C@@](C)(P)S)/C(F)=N\O | -45.2 ± 0.8 | 28.2 ± 0.8 |


**C=CC1CNO1.CCO/C=N/C**

| product | reaction energy (kcal/mol) | barrier (kcal/mol) |
|---|---|---|
| C=N[C@@H](CC[C@H]1CNO1)OCC | -14.9 ± 0.8 | 36.9 ± 0.8 |


**C#CCP(=O)(O)O**

| product | reaction energy (kcal/mol) | barrier (kcal/mol) |
|---|---|---|
| C=C=C.O=P(=O)O | 40.6 ± 0.5 | 40.0 ± 0.5 |
| C#CCP(=O)([O-])[OH2+] | 32.1 ± 0.5 | 46.0 ± 0.5 |
| C#CC=P(O)(O)O | 33.3 ± 0.5 | 58.4 ± 0.5 |
| [C-]#CC[P+](O)(O)O | 59.7 ± 0.5 | 63.5 ± 0.5 |
| C#CC.O=P(=O)O | 39.2 ± 0.5 | 67.8 ± 0.5 |
| O=P(O)(O)C1C=C1 | 20.4 ± 0.5 | 76.0 ± 0.5 |
| OP1(O)=CC=CO1 | 15.8 ± 0.5 | 95.0 ± 0.5 |


**NN=C=C(Cl)CS**

| product | reaction energy (kcal/mol) | barrier (kcal/mol) |
|---|---|---|
| NN[C]C1(Cl)CS1 | 17.3 ± 0.5 | 32.8 ± 0.5 |
| N.N#CC1(Cl)CS1 | -27.6 ± 0.5 | 34.6 ± 0.5 |
| C=C(Cl)/C(S)=N/N | -20.8 ± 0.5 | 42.8 ± 0.6 |
| N[N+]#CC(Cl)C[S-] | 39.2 ± 2.1 | 50.2 ± 0.5 |
| N/N=C1\SCC1Cl | -23.9 ± 0.5 | 56.9 ± 0.5 |


**[O-]CCC(S)Cl**

| product | reaction energy (kcal/mol) | barrier (kcal/mol) |
|---|---|---|
| OCC[C-](S)Cl | 0.6 ± 0.4 | 9.1 ± 0.4 |
| C=CS.C=O.[Cl-] | -20.9 ± 0.4 | 13.6 ± 0.4 |
| ClC1CCO1.[SH-] | -6.0 ± 0.4 | 28.5 ± 0.4 |
| OC/C=C/S.[Cl-] | -40.2 ± 0.4 | 29.8 ± 0.4 |


**CN1NC1(N)CC=C=O**

| product | reaction energy (kcal/mol) | barrier (kcal/mol) |
|---|---|---|
| C=CC(=O)N/C(N)=N\C | -53.6 ± 0.6 | 48.4 ± 2.1 |
| CN1NC12CCC(=O)N2 | -34.2 ± 0.6 | 51.4 ± 0.6 |
| CNNC(=N)CC=C=O | -15.0 ± 0.6 | 52.8 ± 0.6 |
| C=NC(N)(N)CC=C=O | -29.6 ± 0.6 | 58.7 ± 0.6 |
| CN(N)C(=N)CC=C=O | -13.0 ± 0.6 | 67.0 ± 0.7 |
| CN1N2C(=O)CCC12N | -24.2 ± 0.6 | 72.8 ± 0.7 |